Calculated reaction path (gas phase, no zero-point energy; ±0.7 kcal/mol)

C=C1COC12C=C(Cl)C2=O → C=C1CO/C1=C/C(Cl)=C=O (ring opening)

Start (Å)
C -1.837 1.067 -0.175
C -0.907 0.219 -0.584
C -0.661 -0.675 -1.770
O 0.533 -1.195 -1.119
C 0.383 -0.298 -0.012
C 0.572 -0.824 1.390
C 1.590 0.009 1.690
Cl 2.510 0.295 3.082
C 1.591 0.638 0.333
O 2.230 1.459 -0.248
H -1.743 1.574 0.776
H -2.709 1.279 -0.776
H -0.415 -0.166 -2.701
H -1.394 -1.462 -1.945
H 0.055 -1.591 1.943

Saddle point (Å), 24 kcal/mol above the start
C -1.545 1.226 -0.112
C -0.861 0.174 -0.542
C -0.903 -0.745 -1.740
O 0.203 -1.511 -1.168
C 0.273 -0.654 -0.074
C 0.795 -1.017 1.179
C 1.447 0.125 1.641
Cl 1.653 0.701 3.249
C 1.672 0.826 0.460
O 2.301 1.549 -0.216
H -1.281 1.724 0.811
H -2.380 1.612 -0.677
H -0.621 -0.307 -2.695
H -1.793 -1.362 -1.836
H 0.838 -2.010 1.607

Product (Å), 1 kcal/mol from the start
C -1.108 1.360 -0.620
C -0.792 0.073 -0.713
C -1.214 -1.085 -1.589
O -0.276 -1.938 -0.857
C 0.092 -0.887 -0.042
C 0.962 -0.935 0.975
C 1.329 0.268 1.707
Cl 1.271 0.317 3.444
C 1.728 1.364 1.090
O 2.051 2.327 0.522
H -0.641 2.010 0.104
H -1.852 1.791 -1.276
H -0.942 -1.024 -2.640
H -2.236 -1.435 -1.464
H 1.424 -1.876 1.243

Changing bonds at start, saddle and product (Å; atoms numbered as listed): C5-C9 1.57, 2.11, 3.00